Computed reactions, easiest found (gas phase, electronic energies; reactants and products apart; ±0.02 eV)

reaction, barrier, reaction energy (eV)
C=C=CCOC.N >> [CH2-]/C([NH3+])=C\COC  1.40  1.21
C=C=CN.O=[N+]([O-])O >> C=C1ON(O)OC1N  1.06  -1.23
C=C=CN.O=[N+]([O-])O >> N/C=C1/CON(O)O1  1.15  -0.98
C=C=CN.O=[N+]([O-])O >> C=C(C=N)[N+]([O-])(O)O  1.21  -0.35
C=C=CN.O=[N+]([O-])O >> N/C=C1\CON(O)O1  1.22  -0.88
C=C=CN.O=[N+]([O-])O >> C=C(CN)O[N+](=O)[O-]  1.42  -1.12
CC(O)/C([SiH3])=C/N >> CC=C=CN.O[SiH3]  2.04  0.42
CC(O)/C([SiH3])=C/N >> C[C@H](O)[C@H]([SiH3])C=N  2.69  0.11
CC(O)/C([SiH3])=C/N >> C=C/C([SiH3])=C/N.O  2.81  0.48
CC(O)/C([SiH3])=C/N >> CC=O.N/C=C/[SiH3]  2.84  0.58
BN(N)/C=C\O.C#CC(=N)OC >> BN(N)[C@H](C=O)[C@](N)(C#C)OC  0.96  -0.53
BN(N)/C=C\O.C#CC(=N)OC >> BN(N)[C@H](C=O)[C@@](N)(C#C)OC  0.98  -0.44
BN(N)/C=C\O.C#CC(=N)OC >> BN(N)C(C=O)C(=C)C(=N)OC  1.24  -1.86
BN(N)/C=C\O.C#CC(=N)OC >> C=C=C(NBN(N)/C=C\O)OC  1.73  -1.73